Reactions found by calculation (gas phase, no zero-point energy; reactants and products apart; closed-shell steps only; from a machine-learned potential)

reactant: O=C=N[BH2-]S[N+]#CC([OH:1])=[NH:2]
product: O=C=N[BH2-]S[N+]#CC(=[O:1])[NH2:2]
bonds: broken O1–H3; formed N2–H3
barrier: 44.3 ± 0.7 kcal/mol
reaction energy: -6.2 ± 0.7 kcal/mol

reactant: OC(C#[N+][S:1][BH2-:3]N=[C:4]=[O:5])=[NH:2]
product: OC1=C=N[S:1][O:5]/[C:4](=N\[BH2:3])[NH:2]1
bonds: broken S1–B3; formed S1–O5, N2–C4
barrier: 112.3 ± 2.2 kcal/mol
reaction energy: 58.6 ± 0.7 kcal/mol

reactant: C=C1N/[C:3]1=[CH:4]/C.C[C:1]1=C([SH:2])ON1
product: C=C1N[C@@:3]1([C@:1]1(C)NOC1=[S:2])[CH2:4]C
bonds: broken S2–H5; formed C1–C3, H5–C4
barrier: 15.9 ± 0.9 kcal/mol
reaction energy: -55.1 ± 0.8 kcal/mol

reactant: C/[CH:4]=C1/NC1=[CH2:3].C[C:1]1=[C:2](S)ON1
product: C[C@@:1]12NO[C@:2]1(S)[C@H:4](C)C1=C(N1)[CH2:3]2
bonds: formed C1–C3, C2–C4
barrier: 35.0 ± 0.9 kcal/mol
reaction energy: -15.8 ± 0.9 kcal/mol

reactant: CCC(/C=[CH:1]/C)=C1/[CH2:2][CH:3]1F
product: CCC1=C[CH:1](C)[CH2:2]/C1=[CH:3]/F
bonds: broken C2–C3; formed C1–C2
barrier: 40.0 ± 2.1 kcal/mol
reaction energy: -35.6 ± 0.7 kcal/mol

reactant: CC(C)(N)[S:1][F:2].CP(S)[CH2:3]C
product: CP(S)[CH:3](C)[S:1]C(C)(C)N.[FH:2]
bonds: broken S1–F2, C3–H4; formed S1–C3, F2–H4
barrier: 66.8 ± 0.8 kcal/mol
reaction energy: -20.3 ± 0.8 kcal/mol